Computed reactions, easiest found (gas phase, no zero-point energy; products apart; ±0.8 kcal/mol)

**C#C[C@@](Cl)(OC)O[C@@H](C)CC**
1. CCC(C)OC(=C=CCl)OC; ΔE = -4.6 kcal/mol; activation energy 25.6 kcal/mol
2. CCC(C)OC1=C(Cl)CCO1; ΔE = -33.8 kcal/mol; activation energy 62.5 kcal/mol
3. CCC1CCC(Cl)=C(OC)O1; ΔE = -37.4 kcal/mol; activation energy 72.8 kcal/mol
4. C=O.CCC(C)OC1(Cl)C=C1; ΔE = 27.4 kcal/mol; activation energy 77.4 kcal/mol
5. C/C=C1/[C@@H](CC)O[C@]1(Cl)OC; ΔE = -21.6 kcal/mol; activation energy 88.7 kcal/mol